Easiest reactions found, calculated (gas phase, electronic energies; products apart)

Reactant: C1CN2CC(=N1)CO2
Product: C=O.[C-]#[N+]CCN=C
Barrier: 1.02 ± 0.02 eV
Reaction energy: -0.96 ± 0.02 eV

Reactant: C1CN2CC(=N1)CO2
Product: C=C1C[N+](=O)CC[N-]1
Barrier: 1.07 ± 0.09 eV
Reaction energy: 0.22 ± 0.09 eV

Reactant: C1CN2CC(=N1)CO2
Product: C=NOCC(=C)N=C
Barrier: 1.57 ± 0.02 eV
Reaction energy: -0.50 ± 0.02 eV

Reactant: C1CN2CC(=N1)CO2
Product: O=CC12CN1CCN2
Barrier: 2.99 ± 0.02 eV
Reaction energy: -2.24 ± 0.02 eV